Easiest reactions found, calculated (gas phase, electronic energies; closed-shell steps only; machine-learned potential)

reaction, barrier, reaction energy (kcal/mol)
C=C(/C=C/P)NO>>C=C(NO)C1CP1  48.2 ± 2.1  -1.5 ± 0.5
C=C(/C=C/P)NO>>CC(/C=C/P)=N/O  58.7 ± 0.5  -14.8 ± 0.5
C=C(/C=C/P)NO>>C/C(=C\C=P)NO  63.6 ± 0.5  -5.5 ± 0.5
C=C(/C=C/P)NO>>C/C(=C/C=P)NO  65.3 ± 0.5  -4.6 ± 0.5
C=C(/C=C/P)NO>>O/N=C1\CC1CP  67.4 ± 2.1  11.9 ± 0.5
C=C(/C=C/P)NO>>C=C(CC=P)NO  70.1 ± 0.5  3.0 ± 0.5
ClC1(Cl)OC12CN2>>O=C(Cl)C1(Cl)CN1  18.1 ± 0.5  -38.2 ± 0.5
ClC1(Cl)OC12CN2>>O=C1CNC1(Cl)Cl  39.5 ± 2.1  -36.0 ± 0.5
ClC1(Cl)OC12CN2>>O=C1NCC1(Cl)Cl  43.9 ± 2.1  -51.8 ± 0.5